Calculated reactions (electronic energies, gas phase; relative to separate molecules)

reaction, barrier (kcal/mol)
CS.NCCN=C=O -> CS/C(O)=N\CCN | 42.3 ± 0.6
CS.NCCN=C=O -> CSN(C=O)CCN | 70.7 ± 2.1
CS.NCCN=C=O -> CSCCN=C=O.N | 72.2 ± 0.6